Calculated reactions, lowest barriers found (electronic energies, gas phase; reactants and products apart; closed-shell steps only)

C=C(Br)CSP.NC(F)N=C=O
1. C=C(Br)CSPO/C=N/C(N)F; reaction energy -0.63 ± 0.04 eV; activation energy 2.63 ± 0.04 eV
2. C=C(Br)[C@H](SP)C(=O)N[C@H](N)F; reaction energy -0.63 ± 0.04 eV; activation energy 3.06 ± 0.04 eV

FCCC(F)F
1. C=CC(F)F.F; reaction energy 0.66 ± 0.02 eV; activation energy 2.81 ± 0.02 eV
2. F.F/C=C/CF; reaction energy 1.01 ± 0.02 eV; activation energy 2.97 ± 0.02 eV
3. F.F/C=C\CF; reaction energy 1.02 ± 0.02 eV; activation energy 3.07 ± 0.02 eV
4. CC(F)C(F)F; reaction energy -0.03 ± 0.02 eV; activation energy 4.06 ± 0.02 eV
5. F.FC1(F)CC1; reaction energy 1.13 ± 0.02 eV; activation energy 4.46 ± 0.02 eV
6. FCC(F)CF; reaction energy 0.45 ± 0.02 eV; activation energy 4.66 ± 0.02 eV
7. C=C.FC(F)F; reaction energy 0.76 ± 0.02 eV; activation energy 4.91 ± 0.02 eV